Substituent effects on [R]CC(=O)F with hydrogen sulfide (addition), calculated (electronic energies, gas phase; relative to separate molecules; lowest routes found; from a machine-learned potential, ±0.6 kcal/mol)

R = methylsulfonyl: CS(=O)(=O)CC(=O)F.S → CS(=O)(=O)CC(O)(F)S

barrier, kcal/mol
C[Si](C)(C)CC(=O)F.S → C[Si](C)(C)CC(O)(F)S: 43.6
CN(C)CC(=O)F.S → CN(C)CC(O)(F)S: 44.7
O=C(F)CC(F)(F)F.S → OC(F)(S)CC(F)(F)F: 44.3
O=C(O)CCC(=O)F.S → O=C(O)CCC(O)(F)S: 43.9
O=C(F)Cc1ccncc1.S → OC(F)(S)Cc1ccncc1: 43.5
CP(C)CC(=O)F.S → CP(C)CC(O)(F)S: 42.2
O=C(F)CO.S → OCC(O)(F)S: 44.1
O=C(F)CC1CC1.S → OC(F)(S)CC1CC1: 42.8
O=C(F)Cc1ccccc1.S → OC(F)(S)Cc1ccccc1: 43.1
O=C(F)CB(O)O.S → OB(O)CC(O)(F)S: 46.8
CS(=O)(=O)CC(=O)F.S → CS(=O)(=O)CC(O)(F)S: 47.0
COCCC(=O)F.S → COCCC(O)(F)S: 45.9